Computed activation energies (gas phase, electronic energies; relative to separate molecules; ±0.03 eV)

**Cc1cn[nH]c1Cl.N[SiH2]CF**

| product | barrier (eV) | kind |
|---|---|---|
| CC1=CN([Si@@H](N)CF)N[C@@H]1Cl | 1.70 | addition |
| CF.Cc1cnn([SiH2]N)c1Cl | 2.22 |  |
| Cc1cn[nH]c1.N[SiH](Cl)CF | 2.39 |  |
| CC1=C(Cl)NNC1N[SiH2]CF | 2.57 | addition |
| C[C@@H]1C=NN[C@@]1(Cl)N[SiH2]CF | 3.08 | addition |
| C[C@@]1(N[SiH2]CF)C=NN[C@H]1Cl | 3.25 | addition |